Isomers, calculated energies in kJ/mol (electronic energies, gas phase; best shapes found; from a machine-learned potential, ±2 kJ/mol)

COC(O)C(=O)/C=C\O < CO/C(O)=C/C(O)C=O < CO[C@H](O)[C@H](O)C=C=O < CO[C@H](O)[C@@H]1O[C@H]1C=O < CO[C@H](O)[C@@H]1O/C1=C/O
0, 53, 61, 124, 208

C[C@]1(O)CCC[C@@H]1C#N < CC1(C)OCCC1C#N < C[C@H]1COCC[C@@H]1C#N < C[C@H]1COCC[C@H]1C#N < C=C(C)C1CCOC1=N < C=C(C)C(C#N)CCO
0, 27, 30, 31, 65, 82

C[SiH2]/C=C/CO < C[SiH2][C@H]1C[C@@H]1O < C[SiH2]CC1CO1
0, 24, 41

CSCC(N)C#N < CSC(C#N)CN < CSC1CNC1=N
0, 5, 62

CCC(=O)C(C)=C=O < C=C=C(O)C(=O)CC < C=C1C(=O)C1(O)CC
0, 99, 225

CC(F)(C=O)CF < C[C@]1(F)CO[C@@H]1F < C[C@]1(CF)O[C@@H]1F
0, 40, 64